Calculated reactions, lowest barriers found (gas phase, electronic energies; reactants and products apart; closed-shell steps only)

reaction, barrier, reaction energy (kJ/mol)
C#[N+][O-].[N-]=[N+]=NC(=O)CC(F)F>>[N-]=[N+]=NC1(CC(F)F)OC=NO1,83 ± 4,-108 ± 4
C#[N+][O-].[N-]=[N+]=NC(=O)CC(F)F>>[N-]=[N+]=N/C=N\OC(=O)CC(F)F,132 ± 4,-119 ± 4
C=CC/C=N\C.NCCNC=O>>C/N=C\C=C/COCNCCN,270 ± 4,48 ± 4
F/C=C\CNS.NNC(=O)S>>NNC(=O)SC(F)CCNS,188 ± 3,-103 ± 3
F/C=C\CNS.NNC(=O)S>>N/N=C(/S)OC(F)CCNS,201 ± 3,-27 ± 3
F/C=C\CNS.NNC(=O)S>>NNC(=O)SNC/C=C\F.S,204 ± 3,-26 ± 3
F/C=C\CNS.NNC(=O)S>>NNC(=O)SC(CF)CNS,221 ± 9,-102 ± 3
F/C=C\CNS.NNC(=O)S>>NN[C@@H](S)O[C@@H](F)/C=C\NS,224 ± 3,7 ± 3
C=C1N=C(Cl)CCN1>>C=C1[N-]C(Cl)=CC[NH2+]1,251 ± 3,159 ± 2
C=C1N=C(Cl)CCN1>>CC1=NC(Cl)=CCN1,270 ± 2,-23 ± 2
C=C1N=C(Cl)CCN1>>C=NC(=C)NC(=C)Cl,329 ± 2,112 ± 2
ClC1=CN1.OC1=CC/1=N/P>>O[C@@H]1/C(=N\P)[C@H]1[C@]1(Cl)C=N1,44 ± 3,-266 ± 3
CC(=N)CC=S.SC1=C(Cl)OC1>>CC(=N)CCSC1(Cl)OCC1=S,47 ± 4,-123 ± 4
CC(=N)CC=S.SC1=C(Cl)OC1>>C[C@@H](CC=S)N[C@@]1(Cl)OCC1=S,120 ± 4,-95 ± 4
CC(=N)CC=S.SC1=C(Cl)OC1>>C=C(CC=S)N[C@@]1(Cl)OC[C@@H]1S,159 ± 4,-112 ± 4